Calculated reactions, lowest barriers found (electronic energies, gas phase; from a machine-learned potential, ±0.8 kcal/mol)

product, reaction energy, barrier (kcal/mol)

CC1=C(N)CC2=CCC1(C)C2
C=C[C@@]12CC(C)=C(C)[C@]1(N)C2	-8	33  ([3,3] sigmatropic shift)